Addition, calculated barrier and reaction energy (electronic energies, gas phase; relative to the pair in contact; closed-shell steps only; from a machine-learned potential)

(barrier, reaction energy; kcal/mol)
COCOCC(C)=O.[F-] → COCOCC(C)([O-])F: 7 ± 1, 1 ± 1
CC#CCOCOC.C[O-] → COCOC/[C-]=C(/C)OC: 11 ± 1, 0 ± 1
COCOCc1ccc(Cl)cc1.[CH2-]C#N → COCOCC1=C[CH-]C(Cl)=CC1CC#N: 11 ± 1, 1 ± 1
COCOCc1ccc(C)cc1.[OH-] → COCOCC1=C[CH-]C(C)=CC1O: 17 ± 1, 13 ± 1
COCOCc1ccco1.[OH-] → COCOCC1(O)C=C[CH-]O1: 18 ± 1, 13 ± 1
C=[N+]([O-])[O-].O=C/C=C/c1ccncc1 → [CH2-][N+](=O)OC(C=O)C=C1C=C[N-]C=C1: 21 ± 1, 19 ± 1
COCOCc1ccco1.[OH-] → COCOCC1=C[CH-]C(O)O1: 25 ± 1, 8 ± 1
C#CCOCOC.[Cl-] → COCOC/[C-]=C/Cl: 39 ± 1, 38 ± 1
CO.[CH-]=C=C[Si](C)(C)C → [CH2-]/C(=C\[Si](C)(C)C)CO: 54 ± 2, -23 ± 1
COCOCC(=O)OC.O=[N+]=O → COCO/C=C(/OC)O[N+](=O)O: 64 ± 1, 52 ± 1